Computed reactions, easiest found (gas phase, no zero-point energy; reactants and products apart; closed-shell steps only; machine-learned potential)

reactant: C/N=C(\C)c1c[nH]cn1
product: C/N=C(\C)C1=NC=NC1
barrier: 51.3 ± 0.6 kcal/mol
reaction energy: +14.7 ± 0.6 kcal/mol

reactant: C/N=C(\C)c1c[nH]cn1
product: C/N=C1\CC2NCN=C12
barrier: 112.2 ± 0.6 kcal/mol
reaction energy: +52.4 ± 0.6 kcal/mol

reactant: CC(=O)NC(B(O)O)c1ccccc1
product: CC(=O)/N=C/B(O)O.c1ccccc1
barrier: 86.4 ± 1.1 kcal/mol
reaction energy: +33.0 ± 1.0 kcal/mol

reactant: CC(=O)NC(B(O)O)c1ccccc1
product: C.O=C=NC(B(O)O)c1ccccc1
barrier: 89.4 ± 1.0 kcal/mol
reaction energy: +20.0 ± 1.0 kcal/mol

reactant: N#C/C=C\c1ccc(C#N)cc1.S
product: N#Cc1ccc(/C=C\C(=N)S)cc1
barrier: 48.7 ± 0.9 kcal/mol
reaction energy: -3.5 ± 0.9 kcal/mol

reactant: N#C/C=C/C(F)(F)F
product: [C-]#[N+]/C=C/C(F)(F)F
barrier: 60.4 ± 0.6 kcal/mol
reaction energy: +22.3 ± 0.6 kcal/mol

reactant: N#C/C=C/C(F)(F)F
product: N#CC(F)C=C(F)F
barrier: 79.6 ± 0.6 kcal/mol
reaction energy: +21.4 ± 0.6 kcal/mol

reactant: N#C/C=C/C(F)(F)F
product: N#C[C@H]1[C@H](F)C1(F)F
barrier: 82.1 ± 0.6 kcal/mol
reaction energy: +32.6 ± 0.6 kcal/mol

reactant: N#C/C=C/C(F)(F)F
product: N=C=C=CC(F)(F)F
barrier: 108.2 ± 0.6 kcal/mol
reaction energy: +38.7 ± 0.6 kcal/mol

reactant: N#C/C=C/C(F)(F)F
product: C#CC(F)(F)F.[C-]#[NH+]
barrier: 129.5 ± 0.6 kcal/mol
reaction energy: +63.0 ± 0.6 kcal/mol

reactant: O=C1BCNC=C=C1
product: BC(=O)C=C=CN=C
barrier: 49.4 ± 0.6 kcal/mol
reaction energy: +11.7 ± 0.6 kcal/mol

reactant: O=C1BCNC=C=C1
product: C1=CNCB2OC2C=1
barrier: 66.7 ± 0.6 kcal/mol
reaction energy: -7.4 ± 0.6 kcal/mol

reactant: O=C1BCNC=C=C1
product: OC1=C=C=CNCB1
barrier: 69.0 ± 0.7 kcal/mol
reaction energy: +9.7 ± 0.6 kcal/mol

reactant: C=COC.N#C/C=C\O
product: CO[C@H]1CN=C=C[C@@H]1O
barrier: 49.9 ± 0.6 kcal/mol
reaction energy: +27.0 ± 0.6 kcal/mol

reactant: C=CC#N.NO
product: N#CCCNO
barrier: 39.3 ± 0.4 kcal/mol
reaction energy: -21.8 ± 0.4 kcal/mol

reactant: C=CC#N.NO
product: N=C=CCNO
barrier: 45.9 ± 0.5 kcal/mol
reaction energy: +5.1 ± 0.4 kcal/mol

reactant: C=CC#N.NO
product: C=CC(=N)NO
barrier: 52.4 ± 0.4 kcal/mol
reaction energy: -13.0 ± 0.4 kcal/mol

reactant: C=CC#N.NO
product: CC(C#N)NO
barrier: 53.6 ± 0.4 kcal/mol
reaction energy: -20.6 ± 0.4 kcal/mol

reactant: C=CC#N.NO
product: N=C=CCON
barrier: 55.2 ± 0.4 kcal/mol
reaction energy: +9.6 ± 0.4 kcal/mol

reactant: C[C@H]1CO[C@](C)(Cl)CN1
product: C=C1CNC(C)CO1.Cl
barrier: 36.3 ± 0.7 kcal/mol
reaction energy: +23.9 ± 0.6 kcal/mol

reactant: C[C@H]1CO[C@](C)(Cl)CN1
product: C[C@H]1CO[C@H](C)[C@H](Cl)N1
barrier: 51.1 ± 0.6 kcal/mol
reaction energy: -0.9 ± 0.6 kcal/mol

reactant: C[C@H]1CO[C@](C)(Cl)CN1
product: CC(=O)CNC(C)CCl
barrier: 65.8 ± 0.6 kcal/mol
reaction energy: +3.5 ± 0.6 kcal/mol

reactant: C[C@H]1CO[C@](C)(Cl)CN1
product: C=CCOC(C)(Cl)CN
barrier: 73.2 ± 0.6 kcal/mol
reaction energy: +18.7 ± 0.6 kcal/mol

reactant: C[C@H]1CO[C@](C)(Cl)CN1
product: C=C(Cl)CNC(C)CO
barrier: 80.4 ± 0.6 kcal/mol
reaction energy: +20.7 ± 0.6 kcal/mol

reactant: C[C@H]1CO[C@](C)(Cl)CN1
product: C/C(Cl)=C/NC(C)CO
barrier: 92.5 ± 0.6 kcal/mol
reaction energy: +11.9 ± 0.6 kcal/mol